Easiest reactions found, calculated (gas phase, no zero-point energy; reactants and products apart)

product, barrier, reaction energy (kJ/mol)

# BC.N#CCc1ccccn1
CBC1C=CCN=C1CC#N	132 ± 3	-17 ± 3
CBC1(CC#N)C=CCC=N1	161 ± 3	-1 ± 3

# C[C@H]1CO[C@](C)(N)O1
CC(=N)OC(C)CO	187 ± 2	10 ± 2
CC(=N)OCC(C)O	236 ± 2	14 ± 2
C.CC1COC(=N)O1	383 ± 2	40 ± 2

# C=CC=C.c1ccc(-c2ccco2)nc1
C1=CC[C@H]2OC(c3ccccn3)=C[C@H]2C1	125 ± 4	-101 ± 4
C/C=C\Cc1ccnc(-c2ccco2)c1	205 ± 9	-98 ± 4

# CN1C(=O)OC1Br
CN=C=O.O=CBr	138 ± 2	24 ± 2
C/N=C\Br.O=C=O	138 ± 2	-58 ± 2